Loss of acetic acid, calculated barrier and reaction energy (gas phase, no zero-point energy; products apart; closed-shell steps only; from a machine-learned potential)

(barrier, reaction energy; kcal/mol)
C=C(O)OC(C)N>>CC(=O)O.CC=N  24.8 ± 0.5  -9.4 ± 0.5
CC(=O)OCP[SiH2]N>>C=P[SiH2]N.CC(=O)O  58.6 ± 0.6  14.6 ± 0.6
CC(SCCl)C(=S)C(C)(O)O>>CC(=O)O.CC(C=S)SCCl  79.0 ± 0.8  1.1 ± 0.8
CC(O)(O)P>>CC(=O)O.P  50.2 ± 0.3  -5.6 ± 0.4
CC(=O)O[C@H](S)[C@@H](C)[SiH3]>>C/C([SiH3])=C\S.CC(=O)O  44.5 ± 0.6  11.9 ± 0.6
CC(=O)O[C@H](S)[C@@H](C)[SiH3]>>CC(=O)O.CC([SiH3])C=S  26.4 ± 0.6  12.5 ± 0.6